Ring opening, calculated barrier and reaction energy (gas phase, no zero-point energy; closed-shell steps only; machine-learned potential)

(barrier, reaction energy; kcal/mol)
CC(C)C1=C(N)C1(C)F | C/C(F)=C(\[C]N)C(C)C | 29.1 ± 0.7 | +9.3 ± 0.7
CSN1[C@H](F)[C@@H]1S | CS/[N+](=C/S)[CH-]F | 52.5 ± 2.1 | +29.4 ± 0.5
C=NC1(C)C(=O)N1C | C=[N+]=C(C)/C([O-])=N/C | 21.9 ± 0.6 | +11.4 ± 0.6
CN1SN1C | C/N=[N+](\C)[S-] | 32.3 ± 2.0 | -10.0 ± 0.3
O=C(O)C1=CN(O)O1 | O=C(O)C(=O)/C=N/O | 4.9 ± 0.6 | -56.3 ± 0.6
FC(=S)C1(S)CO1 | C=[O+]/C(S)=C(\F)[S-] | 37.4 ± 2.1 | +31.2 ± 2.1
CN1C=NCC2(N)C=C12 | CN1[C]C=C(N)CN=C1 | 11.5 ± 0.6 | -14.4 ± 0.6
CNC1CC=NC1(C)C | C=C[N-]C(C)(C)/C=[NH+]/C | 60.6 ± 0.6 | +56.8 ± 0.7
BrC12CCNC1=CO2 | O=CC1=C(Br)CCN1 | 22.5 ± 0.6 | -45.1 ± 0.6
F/C(Cl)=C1\NNS1 | FC(Cl)=C=[NH+]N[S-] | 46.6 ± 2.1 | +28.6 ± 2.1
CN1SN1C | CN=S=NC | 38.7 ± 2.1 | -19.4 ± 0.4
O=CC1NCS1 | C=[NH+]C([S-])C=O | 32.6 ± 0.4 | +16.2 ± 0.5
CCC1(N)CC=C1CF | C=C/C(CF)=C(/N)CC | 26.1 ± 0.6 | -13.8 ± 0.6
NC1=NC(=C=O)C1 | C=C(N)N=C=C=O | 42.9 ± 2.1 | +15.2 ± 0.5